Isomers, calculated energies in kJ/mol (gas phase, no zero-point energy; best shapes found; ±2 kJ/mol)

C=C1C=CC=NC1 < C=C1C=NC=CC1 < C1=C[C@H]2C[C@H]2N=C1 < C1=C[C@H]2C[C@H]2C=N1 < C=C1C=C[C@H]2N[C@@H]12 < C1=N[C@H]2C[C@]23C[C@H]13 < C1=NC=C2CC1C2
0, 5, 22, 26, 67, 180, 290